Isomers, calculated energies in kcal/mol (gas phase, electronic energies; best shapes found; machine-learned potential, ±0.6 kcal/mol)

N[C@H]1COC(=O)[C@@H]1P  0.0
N[C@H]1COC(=O)[C@H]1P  0.1
NC1COC(O)=C1P  16.6
NC(CO)C(P)=C=O  25.8
N[C@H](CO)[C@H]1PC1=O  37.1